C1=C(C2CO2)CC1 with 5 partners: lowest computed barriers found (gas phase, electronic energies; relative to the pair in contact; products in contact; closed-shell steps only; from a machine-learned potential)

| partner | products | barrier (kJ/mol) | reaction energy (kJ/mol) |
|---|---|---|---|
| fluoride | [O-]C(CF)C1=CCC1 | 58 ± 2 | -24 ± 2 |
| methaniminium | NC[C@@H]1CC[C+]1[C@H]1CO1 | 56 ± 3 | 47 ± 3 |
| cyanomethanide | N#CCCC([O-])C1=CCC1 | 46 ± 3 | -163 ± 3 |
| chloride | [CH-]=C(CCCl)C1CO1 | 365 ± 9 | 193 ± 2 |
| methoxide | C1=C(C2CO2)C[CH-]1.CO | 27 ± 2 | 20 ± 2 |